Isomers by computed energy, kcal/mol (gas phase, no zero-point energy; best shapes found; from a machine-learned potential, ±0.5 kcal/mol)

COP1SCC1N < COP(N)C1CS1 < COP(N)CC=S < COP(N)/C=C/S
0.0, 1.8, 2.9, 4.4

C=C(C)C#CC#N < C=C1C(=C)C1=C=N < C=C1CC1=C=C=N < C=C=C1C#CNC1
0.0, 46.9, 54.1, 100.6